Calculated reactions, lowest barriers found (gas phase, electronic energies; reactants and products apart; closed-shell steps only; from a machine-learned potential)

**C1CC1C1CO1.C=CC=C**
* C/C=C\CC1(C2CO2)CC1, barrier 57.0 ± 2.0 kcal/mol; energy change -23.6 ± 0.4 kcal/mol  (addition)
* C/C=C\C[C@@H]1C[C@@H]1[C@@H]1CO1, barrier 60.9 ± 0.4 kcal/mol; energy change -22.7 ± 0.4 kcal/mol  (addition)
**C=C(C)C1CO1.C=C/C=C\OC**
* CO[C@@H]1C=CC[C@](C)([C@H]2CO2)C1, barrier 26.9 ± 0.5 kcal/mol; energy change -39.8 ± 0.5 kcal/mol  ([4+2] cycloaddition)
**C=C/C=C/OC.[SiH3]C1CO1**
* COC/C=C\C[SiH2]C1CO1, barrier 32.9 ± 0.7 kcal/mol; energy change -24.2 ± 0.7 kcal/mol  (addition)
* C/C=C\[C@@H](OC)[SiH2][C@H]1CO1, barrier 33.0 ± 0.7 kcal/mol; energy change -21.8 ± 0.7 kcal/mol  (addition)
* C/C=C/[C@@H](OC)[SiH2][C@@H]1CO1, barrier 50.4 ± 0.7 kcal/mol; energy change -22.7 ± 0.7 kcal/mol  (addition)
* C/C=C/[C@@H](OC)[SiH2][C@H]1CO1, barrier 50.6 ± 0.7 kcal/mol; energy change -22.8 ± 0.7 kcal/mol  (addition)
* C/C=C\[C@@H](OC)[C@@H]1O[C@H]1[SiH3], barrier 52.6 ± 0.7 kcal/mol; energy change -20.8 ± 0.7 kcal/mol  (addition)
* C=C[C@@H](COC)[SiH2][C@@H]1CO1, barrier 55.4 ± 0.7 kcal/mol; energy change -23.9 ± 0.7 kcal/mol  (addition)
* COC/C=C\C[C@@H]1O[C@@H]1[SiH3], barrier 63.0 ± 0.7 kcal/mol; energy change -17.0 ± 0.7 kcal/mol  (addition)
* C.C=C/C=C/O[SiH2]C1CO1, barrier 71.7 ± 0.7 kcal/mol; energy change -43.3 ± 0.7 kcal/mol